[1,5] hydrogen shift, calculated barrier and reaction energy (gas phase, electronic energies; closed-shell steps only; machine-learned potential)

barrier, reaction energy in kJ/mol
C/C=C(/C=O)C(N)=O>>C=C/C(C=O)=C(/N)O  127 ± 2  50 ± 2
CC1=CCCN=C1>>CC1=CNCC=C1  206 ± 2  12 ± 2
NC1=C=C=CCS1>>N=C1C#CCCS1  235 ± 2  -62 ± 2
C#C/C(=N\N)C(=C)C>>C=C=C(N=N)C(=C)C  357 ± 9  47 ± 2